Easiest calculated reactions found for OCC1CC1, by partner (gas phase, electronic energies; reactants and products apart; closed-shell steps only; from a machine-learned potential)

| partner | products | barrier (kJ/mol) | reaction energy (kJ/mol) |
|---|---|---|---|
| formonitrile oxide | O/N=C\OCC1CC1 | 108 ± 2 | -115 ± 2 |
| dimethylborane | C.CBC1(CO)CC1 | 132 ± 2 | -26 ± 2 |
| silane | [H][H].[SiH3]OCC1CC1 | 151 ± 2 | -70 ± 2 |
| N,N-dimethylvinylamine | CC(OCC1CC1)N(C)C | 154 ± 3 | -70 ± 3 |
| vinyl alcohol | CCO.O=CC1CC1 | 173 ± 1 | -47 ± 1 |
| 1-methoxybutadiene | C/C=C\C(OC)OCC1CC1 | 180 ± 2 | -65 ± 2 |
| hydrogen bromide | OCCCCBr | 180 ± 2 | -113 ± 2 |
| methyl vinyl ether | COC(C)OCC1CC1 | 193 ± 2 | -82 ± 2 |
| cyclopentadiene | C1=CC(OCC2CC2)CC1 | 209 ± 2 | -48 ± 2 |
| methanethiol | CC/C=C\O.CS | 240 ± 2 | -41 ± 2 |
| 1,3-butadiene | C/C=C\C[C@@H]1C[C@H]1CO | 249 ± 2 | -93 ± 2 |
| phosphine | POCC1CC1.[H][H] | 278 ± 2 | +24 ± 2 |
| acetic acid | CC(=O)C1(CO)CC1.O | 314 ± 2 | +17 ± 2 |